Computed reactant, transition state and product (gas phase, no zero-point energy; machine-learned potential, ±2 kJ/mol)

CC(S)/C=C1/CN1 → C=C(N)[C@H]1S[C@@H]1C

16
reactant, positions in Å
C -1.319 1.869 -0.505
C 0.005 1.118 -0.430
S 1.315 2.377 -0.213
C 0.036 0.126 0.685
C 0.280 -1.157 0.482
C 0.421 -2.535 0.891
N 0.603 -2.075 -0.532
H -1.524 2.377 0.436
H -1.300 2.613 -1.301
H -2.129 1.169 -0.702
H 0.192 0.606 -1.373
H 2.327 1.514 -0.081
H -0.130 0.486 1.692
H 1.333 -2.886 1.353
H -0.476 -3.089 1.135
H -0.195 -2.316 -1.108

16
transition state, 169 kJ/mol above the reactant
C -1.279 2.177 -0.047
C -0.489 0.982 -0.565
S 1.242 1.493 -0.857
C -0.556 -0.174 0.384
C 0.374 -1.135 0.402
C 0.607 -2.394 1.045
N 1.550 -1.168 -0.368
H -0.872 2.516 0.905
H -1.238 3.002 -0.754
H -2.324 1.896 0.098
H -0.911 0.675 -1.525
H 1.812 -0.007 -0.614
H -1.378 -0.221 1.088
H 1.515 -2.513 1.613
H -0.013 -3.261 0.860
H 1.397 -1.674 -1.237

16
product, -128 kJ/mol relative to the reactant
C -1.715 1.796 -0.270
C -0.442 1.044 -0.533
S 1.128 1.779 0.015
C 0.212 0.299 0.569
C 0.789 -1.053 0.340
C 0.372 -2.081 1.096
N 1.727 -1.160 -0.667
H -1.689 2.246 0.721
H -1.859 2.590 -1.001
H -2.567 1.117 -0.328
H -0.366 0.576 -1.509
H 1.893 -0.338 -1.223
H -0.241 0.420 1.545
H 0.743 -3.084 0.939
H -0.352 -1.919 1.877
H 1.804 -2.040 -1.140

Bond lengths, start to saddle to product (Å; atoms in order): S3–H12 1.34, 1.62, 2.57; C6–N7 1.51, 2.10, 2.41; S3–C4 2.74, 2.75, 1.83; N7–H12 4.01, 1.21, 1.00